Calculated reaction energies (electronic energies, gas phase; products apart; from a machine-learned potential, ±0.6 kcal/mol)

reaction, reaction energy (kcal/mol)
CC(F)(S)ON>>CC(=S)ON.F  +4.3
CC(F)(S)ON>>CC(F)=S.NO  +16.5
CC(F)(S)ON>>CC(=[SH+])O[NH-].F  +48.0
CC(F)(S)ON>>C=C(F)S.NO  +29.0
CC(N)OCCSCP>>CC=N.OCCSCP  +15.7
CC(N)OCCSCP>>C=P.CC(N)OCCS  +23.8
CC(N)OCCSCP>>C=CN.OCCSCP  +18.7
CC(N)OCCSCP>>C.N=COCCSCP  +9.3
C[C@H]1[C@H](Cl)C[C@@]1(Cl)NO>>C[C@@H]1/C(=N\O)C[C@H]1Cl.Cl  +10.1
C[C@H]1[C@H](Cl)C[C@@]1(Cl)NO>>CC1=CCC1(Cl)NO.Cl  +24.0
C[C@H]1[C@H](Cl)C[C@@]1(Cl)NO>>C[C@H](O)[C@H](Cl)CC(=N)Cl  -42.0
C[C@H]1[C@H](Cl)C[C@@]1(Cl)NO>>C[C@@H](Cl)[C@H](C)/C(Cl)=N\O  -10.8
C[C@H]1[C@H](Cl)C[C@@]1(Cl)NO>>C[C@@H]1[C@@H](Cl)C[C@H]1Cl.N=O  +33.6